Addition, calculated reaction energy and barrier (electronic energies, gas phase; relative to separate molecules; closed-shell steps only; machine-learned potential)

(reaction energy, barrier; kJ/mol)
- N/C=C/C1=CN1.OC(Cl)=C=S → N/C=C/C1=[NH+]C1/C([S-])=C(\O)Cl: -144 ± 9, 16 ± 3
- C=CBCO.OC=C=CS → O=C/C(=C\S)CCBCO: -200 ± 3, 62 ± 3
- C=C=C1CSC1.CC1N=C1Br → C=C(C1=CSC1)[C@@]1(Br)N[C@@H]1C: -212 ± 3, 83 ± 3
- BrC1=N[C@@H]2O[C@H]12.C/C=C(/N)N=S → C=C/C(N)=[N+](/[S-])[C@]1(Br)N[C@@H]2O[C@@H]21: -220 ± 9, 84 ± 9
- CC(C#N)ON.OCN=S → CC(/C=N/S/N=C\O)ON: -127 ± 9, 86 ± 9
- C=C(O)PCO.CC(O)/C=N\N → C[C@@H](O)[C@@H](CC(=O)PCO)NN: -113 ± 4, 99 ± 4
- CC1=CCC1Cl.N=C(O)OC=S → CC1=C(Cl)C[C@@H]1[C@@H](S)OC(=N)O: -96 ± 4, 103 ± 4
- CNOC1=CN1.FC1PCSS1 → CNO[C@@H]1N[C@H]1P1CSS[C@@H]1F: -287 ± 4, 110 ± 4
- C#CCOCP.NC1=CC1O → N[C@@H]1[C@@H](O)[C@H]1C=C=COCP: -181 ± 3, 111 ± 3
- C#CSCC.FC=C1NN1 → C=C(SCC)C(F)C1=NN1: -175 ± 3, 112 ± 3
- C/N=C(\Cl)ON.NN=C=C(N)O → C=N[C@@](Cl)(ON)[C@](N)(O)/C=N\N: -148 ± 4, 128 ± 4
- C=CN/N=C/O.C=CSCCN → CC(C/C=N\N=C\O)SCCN: -143 ± 4, 132 ± 4
- C#CPOC.CC(=O)S → COP=C=CC(C)(O)S: -54 ± 3, 133 ± 3
- CC(=O)P(C)O.C[C@@H](O)[C@@H]1CN1 → C[C@@H](O[C@](C)(O)P(C)O)[C@@H]1CN1: -24 ± 4, 144 ± 4
- N/C=C1\CC1Br.OCPC(F)F → N[C@@H](OCPC(F)F)[C@H]1C[C@H]1Br: -104 ± 4, 144 ± 4
- C=COC=O.CC#CB(C)C → C=C=C(B(C)C)C(C)OC=O: -101 ± 3, 147 ± 3
- C=C=CC(=O)P.O=c1oocc1[SiH3] → C=C(/C=C(\O)P)[SiH2]c1cooc1=O: -152 ± 4, 153 ± 4
- CP1N=CCO1.Cc1cn(C)nc1S → C=C1C(S)=NN(C)[C@@H]1[C@H]1COP(C)N1: 34 ± 4, 160 ± 4
- O=C(F)C1NO1.SN1CC=CC1 → F[C@@H](O[C@@H]1C=CN(S)C1)[C@H]1NO1: -15 ± 4, 165 ± 4
- CC(Cl)N(N)O.S=NOC1CC1 → CC(Cl)N(O)NSNOC1CC1: -45 ± 4, 171 ± 4
- BrC1=N[C@@H]2O[C@H]12.C/C=C(/N)N=S → C[C@@H](/C(N)=N/S)[C@]12N=C(Br)[C@H]1O2: -224 ± 9, 185 ± 9
- C=NF.ON(O)CBr → ON(CBr)OCNF: -16 ± 2, 199 ± 2
- C=NNCC.O=C1BNC1=O → CC/[N+](=N/C)[BH-]1NC(=O)C1=O: -107 ± 3, 241 ± 3
- C=C1NC1C#N.O=C(F)C1CC1 → N#CC1=C(CC(O)(F)C2CC2)N1: 81 ± 4, 244 ± 4
- CC1C=C(Cl)N1.ONC(O)Cl → C[C@@H]1N[C@@H](Cl)[C@@H]1ON[C@H](O)Cl: -102 ± 3, 269 ± 3